Isomers, calculated energies in kcal/mol (electronic energies, gas phase; best shapes found)

Cc1cn[nH]c1CN  0.0
CC1=CNN/C1=C\N  28.5 ± 0.6
C/C(=C/[NH-])C(=N)C=[NH2+]  42.7 ± 2.1

---

C=C(C)C[SiH2]F  0.0
C/C(=C/F)C[SiH3]  51.6 ± 0.4
CC(C)=C(F)[SiH3]  52.4 ± 0.4
C=C(C)C(F)[SiH3]  57.8 ± 0.4

---

C/C(=C/S)[C@H](C)[C@H](C)S  0.0
C[C@H](S)[C@@H](C)CCC=S  0.6 ± 0.6
C[C@H]([C@H](C)S)[C@@H](C)C=S  0.8 ± 0.6
C=C(CS)[C@H](C)[C@H](C)S  1.1 ± 0.6
C[C@@H]([C@H]1C[C@H]1S)[C@H](C)S  7.3 ± 0.6

---

CB1NC=CCNN1  0.0
CB(N)C(C=N)C=N  3.9 ± 0.6
CB1NNCC1C=N  22.6 ± 0.6
C=NNB(C)/C=C\N  25.4 ± 0.6
CBNNCC=C=N  53.5 ± 0.6

---

C=CC(O)(C=C=S)NC  0.0
CN[C@@]1(O)C(=C=S)[C@H]1C  11.0 ± 0.6
C=CC(O)(C#CS)NC  15.4 ± 0.6

---

C#CCC(C)(O)C(C)=O  0.0
C#CCC(C)(O)C(=C)O  12.7 ± 0.4
C#CC[C@@]1(C)O[C@@]1(C)O  19.2 ± 0.4